Easiest reactions found, calculated (electronic energies, gas phase; reactants and products apart; closed-shell steps only; machine-learned potential)

Reactions of N#CC(CCF)c1ccco1

| product | barrier (kcal/mol) | reaction energy (kcal/mol) |
|---|---|---|
| C=CC(C#N)c1ccco1.F | 66.7 ± 0.8 | 15.2 ± 0.8 |
| C=CF.N#C/C=C1/CC=CO1 | 69.9 ± 0.8 | 37.6 ± 0.8 |
| C=CF.N=C=Cc1ccco1 | 72.3 ± 0.8 | 48.5 ± 0.8 |
| N#C[C@@H]1C[C@H](F)[C@@]12C=CCO2 | 79.5 ± 0.8 | 21.6 ± 0.8 |
| C=C=CC(=O)C(C#N)CCF | 93.4 ± 0.8 | 26.9 ± 0.8 |

Reactions of NC(=O)C#CSC1=CC1

| product | barrier (kcal/mol) | reaction energy (kcal/mol) |
|---|---|---|
| C#CCC(=C=S)C(N)=O | 35.4 ± 0.6 | -37.9 ± 0.6 |
| NC(=O)/C=[C-]/[S+]=C1C=C1 | 39.3 ± 0.6 | 32.0 ± 0.8 |
| N=C(O)C#CSC1=CC1 | 46.1 ± 0.6 | 11.2 ± 0.6 |

Reactions of Cl[C@@]12CON[C@@H]1OC2

| product | barrier (kcal/mol) | reaction energy (kcal/mol) |
|---|---|---|
| C=C(Cl)CO/C=[NH+]\[O-] | 40.5 ± 0.6 | 12.7 ± 0.6 |
| Cl[C@@H]1NOC[C@]12CO2 | 45.4 ± 0.6 | 7.5 ± 0.6 |
| C=O.ClC1=CNOC1 | 46.4 ± 0.6 | 20.9 ± 0.6 |
| OCC1(Cl)C=NOC1 | 54.6 ± 0.6 | -18.1 ± 0.6 |
| C[C@@]1(Cl)CO[C@H]1N=O | 64.6 ± 2.1 | 15.4 ± 0.6 |
| ClC[C@@]12CON[C@@H]1O2 | 65.4 ± 0.6 | 4.7 ± 0.6 |
| ClC1COC=NOC1 | 91.5 ± 0.6 | -7.6 ± 0.6 |

Reactions of C=C1C=C(O)CN1

| product | barrier (kcal/mol) | reaction energy (kcal/mol) |
|---|---|---|
| CC1=NCC(O)=C1 | 64.7 ± 0.5 | -8.9 ± 0.5 |
| Cc1cc(O)c[nH]1 | 73.2 ± 0.5 | -14.7 ± 0.5 |
| C=C(O)/C=C1/CN1 | 74.7 ± 2.1 | 36.8 ± 0.5 |
| CC1=CC(=O)CN1 | 85.0 ± 0.5 | -17.9 ± 0.5 |
| C=C(C=C=O)NC | 88.0 ± 0.5 | 12.2 ± 0.5 |

Reactions of CC1(C)OC1S.C[SiH]1CNC1

| product | barrier (kcal/mol) | reaction energy (kcal/mol) |
|---|---|---|
| C[Si@@H]1CNC[C@@H](S)C(C)(C)O1 | 43.2 ± 0.8 | -79.3 ± 0.8 |

Reactions of C=CC(=C)OC.CO[N+](=O)[O-]

| product | barrier (kcal/mol) | reaction energy (kcal/mol) |
|---|---|---|
| C=C(OC)C1CON(OC)O1 | 29.9 ± 0.8 | -5.6 ± 0.8 |
| C=CC1(OC)CON(OC)O1 | 30.1 ± 0.8 | -6.2 ± 0.8 |